[1,6] hydrogen shift, calculated (gas phase, no zero-point energy; closed-shell steps only)

barrier, reaction energy in kJ/mol
C/N=C(\C)N=C=NN>>CN/C(C)=N\[C]N=N  150 ± 3  56 ± 2
NC(=C=CCl)N=C=CO>>NC(/C=C\Cl)=[N+]=C=C[O-]  98 ± 3  -58 ± 3
CC(=O)[C@H]1C[C@@H]1[N+](=O)[O-]>>C=C([O-])[C@H]1C[C@@H]1[N+](=O)O  300 ± 9  239 ± 9
C=NNCC(C)(S)Br>>C/N=[NH+]/CC(C)([S-])Br  170 ± 2  107 ± 2
CC1CN=C(C=O)C=N1>>CC1=[N+]=C/C(=C/O)[N-]C1  328 ± 3  110 ± 3
C=C(N)C(=S)C(=C)NS>>C=C([NH+]=S)/C([S-])=C(\C)N  98 ± 3  28 ± 9